Calculated reactions and barriers (gas phase, electronic energies; reactants and products apart)

CO[CH2:1]OP(O)(O)=[O:2].[CH3:3][BH2:4] → CO[CH:1]1O[P+](O)(O)[O:2][BH2-:4]1.[CH4:3] (exchange): broken C1-H5, C3-B4; formed C1-B4, O2-B4, H5-C3; ΔE = -16.7 ± 0.7 kcal/mol, barrier 35.3 ± 0.7 kcal/mol

B[CH3:3].O=P(O)(O)OC[O:1][CH3:2] → B[CH2:3][CH3:2].O=P(O)(O)OC[OH:1] (exchange): broken O1-C2, C3-H4; formed O1-H4, C2-C3; ΔE = -10.7 ± 0.7 kcal/mol, barrier 89.0 ± 2.1 kcal/mol

* * *

CO[P:1](O)(O)=[O:2].[Li][CH3:3] → [Li][CH2:3][P:1](O)(O)(OC)[OH:2] (addition): broken C3-H4; formed P1-C3, O2-H4; ΔE = 27.4 ± 0.6 kcal/mol, barrier 46.8 ± 0.7 kcal/mol